Calculated reactions, lowest barriers found (gas phase, no zero-point energy; relative to separate molecules; closed-shell steps only)

# C#CC1=C[C@@H](O)[C@@H](C)C1

| product | barrier (kcal/mol) | reaction energy (kcal/mol) | kind |
|---|---|---|---|
| C#C[C@]12C[C@@H](O)[C@H](C1)C2 | 72.3 ± 2.0 | 11.6 ± 0.4 |  |
| C#C[C@H]1C[C@H](C)[C@@H]2O[C@@H]21 | 73.2 ± 0.4 | 11.4 ± 0.4 |  |
| C#CC(=C)CC(C)C=O | 85.4 ± 0.4 | 8.0 ± 0.4 |  |
| C=C=C1C[C@]2(C)[C@H](O)[C@H]12 | 96.0 ± 0.4 | 29.7 ± 0.4 |  |

# C=NC1=NNCC(N)=C1C

| product | barrier (kcal/mol) | reaction energy (kcal/mol) | kind |
|---|---|---|---|
| [CH]/N=C1\NNCC(N)=C1C | 52.8 ± 0.7 | 39.0 ± 0.7 | [1,4] hydrogen shift |
| C=NC1=C(C)C(N)=CNN1 | 53.7 ± 0.7 | 11.9 ± 0.7 | [1,5] hydrogen shift |
| C=NC1=C(C)C(=N)CNN1 | 74.9 ± 0.7 | 7.2 ± 0.7 | [1,5] hydrogen shift |
| C=N/N=C(N=C)\C(C)=C\N | 80.3 ± 0.8 | 17.5 ± 0.7 |  |

# CP(C)C.CS(=O)(=O)CS

| product | barrier (kcal/mol) | reaction energy (kcal/mol) | kind |
|---|---|---|---|
| CP(C)CS(C)(=O)(O)CS | 80.6 ± 0.8 | 58.9 ± 0.7 | addition |